Ring closure (ring of 5), calculated (electronic energies, gas phase; closed-shell steps only; from a machine-learned potential)

barrier, reaction energy in kJ/mol
C=C(F)S/C(C)=C\CO>>C[C-]1[S+]=C(F)CC1CO  238 ± 3  101 ± 3
C=COC(=C)C(C)C(C)=S>>CC(=S)C(C)[C-]1CCC=[O+]1  297 ± 9  115 ± 3
C#C[C@H](C)[C@H]1CN1C>>CC1[C-]=C[N+]2(C)CC12  146 ± 2  142 ± 2
C=C(Cl)C(F)CN>>FC1C[NH2+]C[C-]1Cl  227 ± 2  209 ± 2
C=C(C)C(=S)C(N)(O)F>>CC1=C([S-])C(O)(F)[NH2+]C1  141 ± 3  36 ± 3
C=C(CC)NC#CC>>CCC1=[NH+][C-]=C(C)C1  173 ± 2  51 ± 2